Computed activation energies (electronic energies, gas phase; relative to the pair in contact; closed-shell steps only)

CN(C)[CH2:1][O:2]C.[NH4+:3] → C[N+](C)=[CH2:1].C[OH:2].[NH3:3] (loss of ammonia): broken C1-O2, N3-H4; formed O2-H4; barrier 13 ± 2 kJ/mol

CN(C)C[O:1][CH3:2].[NH4+:3] → CN(C)C[OH:1].[CH3:2][NH3+:3] (exchange): broken O1-C2, N3-H4; formed O1-H4, C2-N3; barrier 291 ± 2 kJ/mol

* * *

COC[c:1]1ccc(C)c[cH:2]1.[N+](=[N-:3])=[N-:4] → COC[C@@:1]12C=CC(C)=C[C@@H:2]1[N-:4]N=[N:3]2 ([3+2] cycloaddition): formed C1-N3, C2-N4; barrier 180 ± 4 kJ/mol

COCc1cc[c:1](C)[cH:2]c1.[N+](=[N-:3])=[N-:4] → COCC1=C[C@@H:2]2[C@:1](C)(C=C1)[N:3]=N[N-:4]2 ([3+2] cycloaddition): formed C1-N3, C2-N4; barrier 192 ± 4 kJ/mol

* * *

C[O:2][CH2:1]CN.[N-]=[N+]=[N-:3] → C[O-:2].[N-]=[N+]=[N:3][CH2:1]CN (substitution at carbon): broken C1-O2; formed C1-N3; barrier 179 ± 2 kJ/mol

COC[CH2:1][NH2:2].[N-]=[N+]=[N-:3] → COC[CH2:1][N:3]=[N+]=[N-].[NH2-:2] (substitution at carbon): broken C1-N2; formed C1-N3; barrier 277 ± 2 kJ/mol

* * *

C[Si](C)(C)C[O:2][CH3:1].[N-]=[N+]=[N-:3] → C[Si](C)(C)C[O-:2].[N-]=[N+]=[N:3][CH3:1] (substitution at carbon): broken C1-O2; formed C1-N3; barrier 162 ± 3 kJ/mol

C[Si](C)(C)[CH2:3][O:2][CH3:1].[N-]=[N+]=[N-] → C[Si](C)(C)[CH3:3].[CH2:1]=[O:2].[N-]=[N+]=[N-] (loss of formaldehyde): broken C1-H4, O2-C3; formed C3-H4; barrier 303 ± 9 kJ/mol

* * *

[Br-:3].c1csc(C[O:1][CH3:2])c1 → [CH3:2][Br:3].c1csc(C[O-:1])c1 (substitution at carbon): broken O1-C2; formed C2-Br3; barrier 168 ± 3 kJ/mol

C[O:2][CH2:1]c1cccs1.[Br-:3] → C[O-:2].c1csc([CH2:1][Br:3])c1 (substitution at carbon): broken C1-O2; formed C1-Br3; barrier 205 ± 3 kJ/mol

CO[CH2:1][c:2]1cccs1.[Br-:3] → CO[CH2:1][Br:3].c1cs[c-:2]c1 (substitution at carbon): broken C1-C2; formed C1-Br3; barrier 263 ± 3 kJ/mol

* * *

COC[CH2:1][C:2]#N.[Br-:3] → COC[CH2:1][Br:3].N#[C-:2] (substitution at carbon): broken C1-C2; formed C1-Br3; barrier 239 ± 2 kJ/mol

N#CCC[O:2][CH3:1].[Br-:3] → N#CCC[O-:2].[CH3:1][Br:3] (substitution at carbon): broken C1-O2; formed C1-Br3; barrier 332 ± 2 kJ/mol